Isomers by computed energy, kcal/mol (gas phase, no zero-point energy; best shapes found; machine-learned potential)

isomer,energy
CCC(N)(CC)C(C)=O,0
CCC(=N)[C@@H](C)[C@H](C)O,5 ± 1
CCC(=N)C(C)(O)CC,6 ± 1
CC[C@]1(N)[C@@H](C)[C@]1(C)O,20 ± 1

---

isomer,energy
C[C@H]1C[C@@](C)(Cl)C=C(N)S1,0
C[C@H](S)C[C@@](C)(Cl)C=C=N,30 ± 1
C[C@H]1C[C@@](C)(Cl)[C@H]([C]N)S1,35 ± 1
C[C@H]1C[C@@](C)(Cl)[C@@H]([C]N)S1,36 ± 1
C[C@H](S)C[C@@](C)(Cl)C#CN,43 ± 1

---

isomer,energy
N[SiH]1CCC=CN1,0
NC1CC=CN[SiH2]1,36 ± 1
NC1CCC=N[SiH2]1,39 ± 1
C/C=C\N[SiH2]C=N,52 ± 1

---

isomer,energy
O=C1CCSC1Cl,0
C=C1OCSC1Cl,21 ± 1
C/C(=C\Cl)OC=S,27 ± 1
Cl[C@]12C[C@H]1SCO2,33 ± 1
C=[O+]C(=C)C([S-])Cl,92 ± 2

---

isomer,energy
O=C/N=C/OC1=CC1,0
N=C(C=O)OC1=CC1,1 ± 1
N=C=COC1CC1=O,12 ± 1

---

isomer,energy
O=C1N=CC2=CCN=C12,0
O=C1N=CC2=C1N=CC2,4 ± 1
O=C1N=CC2C=CN=C12,7 ± 1
O=C1N[C]C2=C1N=CC2,32 ± 1
O=C1N=C=C2CCN=C12,62 ± 1

---

isomer,energy
C=C1C[C@H]1C(=N)[C@H](C)C=O,0
C=C1C[C@H]1[C@@](C)(N)C=C=O,5 ± 1
C=C1C/C1=C(/N)C(C)C=O,8 ± 1
C=C1C[C@H]1[C@]1(N)C[C@@H]1C=O,11 ± 1
N[C@@]12C[C@@H]1[C@@H](O)CC1=C[C@H]12,21 ± 1
C=C1C[C@H]1[C@]1([NH3+])C/C1=C/[O-],66 ± 1

---

isomer,energy
CCN/C(F)=C/C=S,0
FC1(CC=S)CCN1,9 ± 1
FC1(/C=C\S)CCN1,12 ± 1
FC1(/[C-]=C\S)CC[NH2+]1,73 ± 1

---

isomer,energy
C/C(=C/S)C(=S)CO,0
C=C(C)OCC(=S)S,4 ± 1
C=C(CS)C(=S)CO,7 ± 1
C[C@]12CS[C@@]1(S)CO2,10 ± 1
CC1(CS)OCC1=S,10 ± 1
C[C@]1(CS)O[C@H]2S[C@H]21,14 ± 1

---

isomer,energy
C/C=C/C1=CCSC1,0
C=C/C=C1/CCSC1,4 ± 1
C=C/C=C1\CCSC1,5 ± 1
C=CC(/C=C/C)=C\S,19 ± 1
C[C@H]1C=C2CSC[C@@H]21,20 ± 1